Calculated start, saddle point and product (gas phase, electronic energies; from a machine-learned potential, ±0.5 kcal/mol)

CC1=CC(=N)O1 → CC(=O)C=C=N (ring opening)

Reactant (Å):
C 1.85 -0.16 -0.25
C 0.39 -0.05 -0.15
C -0.73 -0.24 -0.88
C -1.47 0.18 0.32
N -2.64 0.35 0.72
O -0.23 0.37 1.04
H 2.14 -0.50 -1.23
H 2.22 -0.86 0.50
H 2.31 0.81 -0.04
H -0.99 -0.56 -1.87
H -2.64 0.66 1.69

Transition state (Å), 11 kcal/mol above it:
C 1.87 -0.18 -0.26
C 0.42 -0.04 0.04
C -0.67 -0.02 -0.80
C -1.62 0.15 0.21
N -2.72 0.29 0.68
O 0.00 0.11 1.25
H 2.04 -0.95 -1.01
H 2.42 -0.41 0.64
H 2.25 0.76 -0.67
H -0.83 -0.10 -1.86
H -2.95 0.39 1.65

Product (Å), at -13 kcal/mol:
C 1.87 -0.27 -0.33
C 0.57 -0.03 0.40
C -0.62 0.10 -0.46
C -1.80 0.36 0.10
N -2.83 0.73 0.62
O 0.51 0.06 1.61
H 1.77 -1.12 -1.00
H 2.66 -0.44 0.39
H 2.11 0.61 -0.93
H -0.57 -0.03 -1.53
H -3.47 0.03 0.98

Changing bonds at start, saddle and product (Å; atoms numbered as listed): C4–O6 1.44, 1.93, 2.77